Computed reactions, easiest found (gas phase, no zero-point energy; products apart)

# C=CC/C(=C\C)CS

| product | barrier (kcal/mol) | reaction energy (kcal/mol) |
|---|---|---|
| C=C[C@]1(CS)C[C@@H]1C | 41.0 ± 0.6 | 5.1 ± 0.6 |
| C/C=C1/CSC(C)C1 | 48.9 ± 0.6 | -20.4 ± 0.6 |
| C=CCC1(CC)CS1 | 52.3 ± 0.6 | -5.2 ± 0.6 |
| C=CCC(=C)C=C.S | 68.7 ± 2.1 | 18.5 ± 0.6 |
| C/C=C(/CS)C1CC1 | 71.3 ± 0.6 | 5.3 ± 0.6 |
| C#C.C=C(CC)CS | 71.9 ± 0.6 | 38.1 ± 0.6 |


# C/C(NC=O)=C(\O)CS

| product | barrier (kcal/mol) | reaction energy (kcal/mol) |
|---|---|---|
| C=C(O)/C(C)=N/C=O.S | 44.5 ± 0.6 | 21.6 ± 0.6 |
| C/C(N)=C(\O)CSC=O | 44.8 ± 0.6 | 7.0 ± 0.6 |
| CC(/N=C/O)=C(\O)CS | 48.2 ± 0.7 | 9.0 ± 0.6 |
| C[C@H](NC=O)[C@@]1(O)CS1 | 55.3 ± 0.7 | -1.7 ± 0.6 |
| CC(NC=O)C(=O)CS | 64.3 ± 0.6 | -6.7 ± 0.6 |
| C=C=C(O)CS.N=CO | 75.0 ± 0.6 | 49.6 ± 0.6 |
| C[C@H]1N=CO[C@]1(O)CS | 76.7 ± 0.6 | -2.8 ± 0.6 |
| C.O=C[NH+]=C=C([O-])CS | 86.7 ± 0.6 | 58.9 ± 0.6 |